Computed barriers for different R in [R]C#C with boron trifluoride (electronic energies, gas phase; relative to separate molecules; lowest routes found; ±0.6 kcal/mol)

R = fluoromethyl: C#CCF.FB(F)F → F/C=C(/CF)B(F)F

R,barrier / kcal/mol,reaction energy / kcal/mol
fluoromethyl,34.8,1.6
vinyl,36.3,4.3
difluoromethyl,36.9,-0.9
isopropenyl,37.7,5.5
propynyl,40.8,6.1